Computed barriers for different R in [R]c1ccc[nH]1 with phenol (addition) (gas phase, electronic energies; relative to separate molecules; lowest routes found; machine-learned potential, ±4 kJ/mol)

R = hydroxymethyl: OCc1ccc[nH]1.Oc1ccccc1 → O=C1C=CC=C[C@H]1[C@H]1CC=C(CO)N1

barrier, reaction energy (kJ/mol)
R = amino, 157, 56
R = carboxymethyl, 159, 68
R = ethyl, 163, 61
R = hydroxymethyl, 164, 82
R = silyl, 173, 77